Calculated relative energies of isomers, kcal/mol (gas phase, electronic energies; best shapes found)

CCNCC=S=O < C[C@@H]1[C@@H](S)CN1O ≈ CCN1CCSO1 < CCN(O)CC=S < CCN1CC(S)O1
0, 23 ± 1, 23 ± 1, 25 ± 1, 32 ± 1

C=CC(=O)OCCC < C=C=C(O)OCCC < C=C[C-](O)/[O+]=C/CC
0, 44 ± 1, 66 ± 2